Easiest reactions found, calculated (gas phase, no zero-point energy; products apart; from a machine-learned potential, ±0.6 kcal/mol)

Start: CC#C/C(C)=C(\S)Cl
  CC=C=C(C)C(=S)Cl   ΔE = -3.7 kcal/mol, barrier 31.7 kcal/mol  ([1,5] hydrogen shift)
  CC#CC(C)=C=S.Cl   ΔE = 19.2 kcal/mol, barrier 54.7 kcal/mol  (loss of hydrogen chloride)